Isomers by computed energy, kcal/mol (gas phase, no zero-point energy; best shapes found; from a machine-learned potential)

| isomer | energy |
|---|---|
| CN(S)C(=O)S | 0.0 |
| C/N=C(\O)SS | 4.7 ± 0.4 |
| CN(S)C(O)=S | 5.7 ± 0.4 |
| C[N+](=S)C(O)[S-] | 44.8 ± 2.0 |

---

| isomer | energy |
|---|---|
| CCC(O)Cl | 0.0 |
| CC(O)CCl | 1.3 ± 0.3 |
| CC(Cl)CO | 2.0 ± 0.3 |

---

| isomer | energy |
|---|---|
| NNC(=O)C(=O)CF | 0.0 |
| NNC(=O)/C(O)=C\F | 5.3 ± 0.6 |
| [NH2+]=N/C([O-])=C(\O)CF | 30.0 ± 0.6 |

---

| isomer | energy |
|---|---|
| CC(Cl)OC(=S)C(C)C | 0.0 |
| C/C=C(\CS)OC(C)Cl | 14.5 ± 0.6 |
| C[C@@H](Cl)O[C@@]1(S)C[C@@H]1C | 21.8 ± 0.6 |

---

| isomer | energy |
|---|---|
| CC(=O)[C@@H](CC(=O)F)[C@@H](C)S | 0.0 |
| C/C(S)=C(/CC(=O)F)C(C)O | 11.8 ± 0.8 |
| C[C@@H](O)/C(=C\C(=O)F)[C@@H](C)S | 13.4 ± 0.8 |
| C=C[C@](O)(CC(=O)F)[C@@H](C)S | 15.1 ± 0.8 |
| C[C@@H](S)[C@]1(CC(=O)F)O[C@@H]1C | 22.4 ± 0.8 |
| C[C@H]1O[C@]12C[C@](O)(F)S[C@@H]2C | 26.3 ± 0.8 |
| C=C(F)O[C@@H](C)C(=O)[C@@H](C)S | 34.5 ± 0.8 |

---

| isomer | energy |
|---|---|
| CCC1=C(N[SiH3])CCO1 | 0.0 |
| C/C=C1\OCCC1(N)[SiH3] | 15.2 ± 0.6 |
| C/C=C(\OCC)C(=N)[SiH3] | 28.4 ± 0.6 |
| C/C=C1\OCCC1([NH3+])[SiH2-] | 59.4 ± 0.7 |

---

| isomer | energy |
|---|---|
| CC1=NCCC(O)C1 | 0.0 |
| CC1=NCCCC1O | 2.9 ± 0.6 |
| C=C1CC(O)CCN1 | 5.7 ± 0.6 |
| CC(C)=NCCC=O | 11.3 ± 0.6 |
| C=C(C)NCCC=O | 13.7 ± 0.6 |
| CC/N=C(/C)CC=O | 14.0 ± 0.6 |
| C[C@@H]1C[C@]2(O)CCN12 | 35.6 ± 0.6 |

---

| isomer | energy |
|---|---|
| CN1CCOC1=S | 0.0 |
| CN1CC1C(=O)S | 23.4 ± 0.5 |
| CNCC1OC1=S | 41.7 ± 0.5 |
| CN1C[C@@H]2O[C@@]21S | 54.3 ± 0.5 |

---

| isomer | energy |
|---|---|
| C=C1CC(O)C=CN1N | 0.0 |
| C=C(C)N(N)/C=C\C=O | 8.0 ± 0.6 |
| C=CC/C(O)=C\C=N\N | 9.9 ± 0.6 |
| C=C1CC([O-])CC=[N+]1N | 51.2 ± 0.6 |

---

| isomer | energy |
|---|---|
| O=C(F)CBr | 0.0 |
| O/C(F)=C/Br | 23.5 ± 0.3 |
| FC1(Br)CO1 | 36.9 ± 0.4 |